Computed reactions and their energies (gas phase, electronic energies; relative to separate molecules; products apart, ions in contact)

**NC(=O)CN=C=O**
  N=C(O)CN=C=O   ΔE = 11.9 ± 0.5 kcal/mol  ([1,3] hydrogen shift)
  NC12CN1C(=O)O2   ΔE = 49.0 ± 0.5 kcal/mol
  NC1C=NC(=O)O1   ΔE = 13.8 ± 0.5 kcal/mol
  N/C(O)=C\N=C=O   ΔE = 21.2 ± 0.5 kcal/mol  ([1,3] hydrogen shift)
  O=C1CNC(=O)N1   ΔE = -15.7 ± 0.5 kcal/mol
  O=C1CN=C(O)N1   ΔE = -0.1 ± 0.5 kcal/mol
  N=C1CNC(=O)O1   ΔE = 1.8 ± 0.5 kcal/mol
  C=NC=O.N=C=O   ΔE = 36.4 ± 0.5 kcal/mol  (loss of isocyanic acid)
  CN=C=O.N=C=O   ΔE = 16.4 ± 0.5 kcal/mol  (loss of isocyanic acid)

**BC.N#CCCN=C=O**
  CBO/C=N/CCC#N   ΔE = -41.7 ± 0.6 kcal/mol  (addition)
  CBO/C=N\CCC#N   ΔE = -43.1 ± 0.6 kcal/mol  (addition)
  CBOC1=NCCC1=N   ΔE = -45.5 ± 0.6 kcal/mol

**CCO.O=C=NCCC(=O)O**
  CCOC(=O)NCCC(=O)O   ΔE = -28.1 ± 0.8 kcal/mol  (addition)
  CCOC(O)(O)CCN=C=O   ΔE = -0.2 ± 0.8 kcal/mol  (addition)
  CCO/C(O)=N\CCC(=O)O   ΔE = -5.3 ± 0.8 kcal/mol  (addition)
  O=C(O)CCNC(=O)CCO   ΔE = -23.1 ± 0.8 kcal/mol  (addition)
  CC(O)C(O)(O)CCN=C=O   ΔE = -5.5 ± 0.8 kcal/mol  (addition)

**CC(C)(CO)C(O)=[OH+]**
  CC1(C)COC1=[OH+].O   ΔE = 9.5 ± 0.3 kcal/mol  (loss of water)